Isomers, calculated energies in kcal/mol (electronic energies, gas phase; best shapes found; ±0.7 kcal/mol)

[O-]/C=C\C(F)(F)F  0.0
C=C([O-])C(F)(F)F  2.8
[O-]C(CF)=C(F)F  30.8
[CH-]=C(O)C(F)(F)F  42.8

---

N=C1C=CCCOP1N  0.0
NC12C=CCCOP1N2  17.0
N/P=C(N)/C=C/CC=O  19.1
NC1=C=CCCOP1N  22.2
N=POCCC=C=CN  31.3
N=PC(N)=C=CCCO  46.9

---

C/C(O)=C1\CSCN1CO  0.0
C=C1N(CS)COC1(C)O  1.5
C=C(C(C)=O)N(CO)CS  5.1
C=C(C(C)=O)[NH+](CO)C[S-]  26.4

---

CC1=CC(C)(C)C(C)N1  0.0
C/C=C1/NC(C)C1(C)C  20.7
CC#CC(C)(C)C(C)N  27.9
C/C=C1\C(C)(C)C1(C)N  35.4

---

CSC(CC#N)C(=O)Br  0.0
CS/C(CC#N)=C(/O)Br  16.4
CSC1(C(=O)Br)CC1=N  35.8
CS/C(=C(/O)Br)C1C=N1  57.6
C[SH+]/C([CH-]C#N)=C(/O)Br  73.6

---

NCO/N=C\NC(=O)F  0.0
CNOC1(F)NC=NO1  41.3
CNOC1(F)N[C]NO1  68.2

---

CC1=NCOC1/C=C/CSN  0.0
C=N[C@@]1(C)C(=O)C[C@@H]1CSN  6.0
C=NC(=C)C(=O)CCCSN  6.6
C/N=C(/C)C(=O)/C=C\CSN  6.7
C=N/C(C)=C(/O)C/C=C\SN  10.8

---

CC(=O)[C@@]1(C)COC(=S)[C@H]1C  0.0
C[C@@H]1[C@]2(S)CC(=O)[C@@]1(C)CO2  2.6
C=C(O)[C@@]1(C)COC(=S)[C@H]1C  11.1
CC(=O)[C@@](C)(C=O)[C@H](C)C=S  19.1
CC(=O)C(C)(CO)C(C)=C=S  24.6
C=CC(=S)OC/C(C)=C(\C)O  26.9

---

CC[C@@]1(N)CCN[C@@H]1C  0.0
C[C@@H]1CC[C@]1(N)CCN  16.1
C=CC(N)(CC)CCN  16.3

---

CC(=O)OC(=O)CCC(=O)N(C)C  0.0
CC(=O)OC1(O)CC=C(N(C)C)O1  23.6
CC(=O)OC(=O)C/C=C(\[O-])[NH+](C)C  38.5